Computed reactions, easiest found (gas phase, no zero-point energy; products apart; machine-learned potential, ±3 kJ/mol)

Reactant: CCSC/N=C(\C)COC
Product: C=NC(C)COC.CC=S
Barrier: 185 kJ/mol
Reaction energy: 99 kJ/mol

Reactant: CCSC/N=C(\C)COC
Product: C=C(C)NCSCC.C=O
Barrier: 223 kJ/mol
Reaction energy: 40 kJ/mol

Reactant: CCSC/N=C(\C)COC
Product: CCSCN/C(C)=C/OC
Barrier: 270 kJ/mol
Reaction energy: 14 kJ/mol

Reactant: CCSC/N=C(\C)COC
Product: CC/[N+](C[S-])=C(/C)COC
Barrier: 281 kJ/mol
Reaction energy: 96 kJ/mol